[1,5] shift of a group: 12 computed examples (gas phase, no zero-point energy; closed-shell steps only; from a machine-learned potential)

(barrier; kJ/mol)
N=C(F)/C=C1/CC1N → C=C1C=C(F)NC1N: 85 ± 2
CCC1C/C1=C(/C)C=C=N → CC/C=C1/CC(=N)C=C1C: 157 ± 3
N=C/C=C(\OC=N)SCO → N=CN/C=C\C(=O)SCO: 177 ± 3
OC1C=NC=C1[SiH3] → OC1C=C([SiH3])C=N1: 181 ± 2
OC1C=NC=C1[SiH3] → OC1([SiH3])C=CN=C1: 241 ± 2
CC1=CC(=N)C(F)O1 → CC(=O)/C=C1/NC1F: 241 ± 2
C=CC1=NC=C2NC21CO → C=CC1=C2NC2(CO)C=N1: 242 ± 3
C=C=N/C(=C\CC)NC → C=C/C(=N\C(=C)C)NC: 247 ± 3
OCC#C/N=C/CO → C=C=C=NC(O)CO: 291 ± 3
C=C1C(S)=C(C)C1(C)C → CCC1=C(S)C(C)=C1C: 362 ± 9
CC1=NCc2c[nH]c(N=S)c21 → CS/N=C1/NC=C2CN=C=C21: 427 ± 9
O=CC(=O)c1ccc(C(F)(F)F)cc1 → O=CC(=O)C1(F)C=CC(=C(F)F)C=C1: 433 ± 4